Computed reactant, transition state and product (electronic energies, gas phase; ±3 kJ/mol)

CC/N=C1\OCC1O → CC/[NH+]=C1\OCC1[O-] ([1,4] hydrogen shift)

17
reactant, positions in Å
C 2.445 -0.389 -0.750
C 1.689 0.875 -0.375
N 0.289 0.759 -0.779
C -0.529 0.357 0.075
O -0.363 0.007 1.404
C -1.753 -0.452 1.479
C -1.997 0.007 0.040
O -2.361 -1.031 -0.831
H 2.351 -0.586 -1.816
H 3.501 -0.288 -0.507
H 2.047 -1.245 -0.207
H 2.110 1.729 -0.904
H 1.781 1.063 0.696
H -2.290 0.072 2.263
H -1.799 -1.529 1.601
H -2.655 0.873 -0.055
H -2.028 -0.805 -1.704

17
transition state, 166 kJ/mol above the reactant
C 2.069 -0.893 -1.052
C 1.637 0.476 -0.560
N 0.190 0.586 -0.602
C -0.616 0.754 0.370
O -0.515 0.731 1.696
C -1.741 -0.165 1.675
C -1.995 0.253 0.144
O -1.966 -0.543 -0.926
H 1.711 -1.066 -2.066
H 3.155 -0.962 -1.053
H 1.669 -1.677 -0.412
H 2.059 1.259 -1.188
H 1.967 0.651 0.463
H -2.441 0.159 2.437
H -1.404 -1.189 1.791
H -2.765 1.037 0.160
H -0.574 0.006 -1.248

17
product, 135 kJ/mol relative to the reactant
C 2.205 -0.716 -0.952
C 1.628 0.624 -0.534
N 0.181 0.661 -0.742
C -0.706 0.442 0.176
O -0.429 0.282 1.446
C -1.795 -0.310 1.683
C -2.175 -0.016 0.157
O -2.406 -0.995 -0.662
H 2.000 -0.920 -2.002
H 3.285 -0.715 -0.809
H 1.774 -1.519 -0.359
H 2.067 1.440 -1.102
H 1.801 0.817 0.521
H -2.280 0.231 2.490
H -1.674 -1.371 1.871
H -2.844 0.875 0.133
H -0.190 0.611 -1.682

Changing bonds at start, saddle and product (Å; atoms numbered as listed): O8–H17 0.96, 1.53, 2.92; N3–H17 2.94, 1.16, 1.01


NO[C@]1(F)CC[C@H](C=O)O1 → F.NOC1=CCC(C=O)O1 (loss of hydrogen fluoride)

18
reactant, positions in Å
N 2.051 1.673 -1.447
O 0.645 1.745 -1.145
C 0.162 0.487 -0.911
F 0.342 -0.293 -2.035
C -1.318 0.533 -0.561
C -1.478 -0.566 0.500
C -0.058 -1.137 0.632
C 0.365 -1.459 2.042
O -0.343 -2.059 2.811
O 0.817 -0.125 0.139
H 2.115 2.132 -2.350
H 2.461 2.306 -0.770
H -1.911 0.361 -1.454
H -1.551 1.519 -0.168
H -2.184 -1.336 0.207
H -1.806 -0.158 1.453
H 0.056 -2.042 0.028
H 1.372 -1.112 2.322

18
transition state, 182 kJ/mol above the reactant
N 1.967 1.677 -1.336
O 0.685 2.042 -0.708
C 0.135 1.008 -0.184
F 0.042 -0.019 -2.354
C -1.255 0.704 -0.291
C -1.439 -0.473 0.652
C -0.038 -1.069 0.602
C 0.461 -1.741 1.856
O -0.285 -2.297 2.621
O 0.858 0.059 0.326
H 1.598 1.016 -2.046
H 2.159 2.549 -1.820
H -0.955 0.296 -1.420
H -1.957 1.524 -0.334
H -2.176 -1.189 0.303
H -1.696 -0.174 1.669
H 0.081 -1.735 -0.256
H 1.550 -1.708 2.015

18
product, 87 kJ/mol relative to the reactant
N 1.780 1.459 -1.672
O 0.708 1.914 -0.800
C 0.123 0.859 -0.225
F -0.683 0.364 -3.140
C -1.191 0.600 -0.154
C -1.377 -0.569 0.777
C 0.069 -1.081 0.869
C 0.514 -1.508 2.246
O -0.215 -2.089 3.009
O 0.928 -0.006 0.435
H 1.395 1.627 -2.598
H 2.492 2.164 -1.515
H -0.833 0.272 -2.226
H -1.962 1.243 -0.543
H -2.042 -1.337 0.392
H -1.754 -0.266 1.756
H 0.228 -1.918 0.183
H 1.557 -1.263 2.503

Changing bonds at start, saddle and product (Å; atoms numbered as listed): C3–F4 1.38, 2.40, 3.06; C5–H13 1.09, 1.24, 2.13; F4–H13 2.42, 1.40, 0.93